Calculated reactions, lowest barriers found (electronic energies, gas phase; products apart; closed-shell steps only; machine-learned potential, ±0.6 kcal/mol)

**C[C@]1(O)CCC[C@@H]1[SiH3]**
* CC1=C([SiH3])CCC1.O, barrier 60 kcal/mol, ΔE = 8 kcal/mol
* CC1=CCCC1[SiH3].O, barrier 69 kcal/mol, ΔE = 10 kcal/mol
* CCCC([SiH3])C(C)=O, barrier 79 kcal/mol, ΔE = -1 kcal/mol
* CC(=O)CCCC[SiH3], barrier 81 kcal/mol, ΔE = 1 kcal/mol
* C.O=C1CCCC1[SiH3], barrier 85 kcal/mol, ΔE = 3 kcal/mol
* C=C(O)CCCC[SiH3], barrier 98 kcal/mol, ΔE = 13 kcal/mol
* C[C@@]1([SiH3])CCC[C@H]1O, barrier 119 kcal/mol, ΔE = 3 kcal/mol